Ring closure (ring of 6), calculated (gas phase, no zero-point energy; closed-shell steps only)

(barrier, reaction energy; kcal/mol)
C=C=C=C(C#CC)CC=S | CC1=C=C(CC=S)C#CC1 | 57 ± 1 | 48 ± 1
C=C1CC(C)(O)C1=C=C=O | CC1(O)CC2=C1C#COC2 | 69 ± 1 | 65 ± 1
CC#C/N=C(\C#CCC)CC | CCC1=C=C(CC)C(C)=C=N1 | 24 ± 1 | 0 ± 2
C=C(C)C1=C(/C(F)=C\S)C1 | CC1=C2CC2=C(F)C(S)C1 | 66 ± 2 | -2 ± 1
C=NC=C=C=CN | NC1C#CC=NC1 | 34 ± 1 | 15 ± 1
C=C(C)C#C/C(S)=C(\O)F | CC1=C=C=C(S)C(O)(F)C1 | 82 ± 2 | 27 ± 1